Calculated reactions, lowest barriers found (electronic energies, gas phase; reactants and products apart; from a machine-learned potential)

Reactions of O=C(/C=C/Br)CN(O)S

| product | barrier (kJ/mol) | reaction energy (kJ/mol) |
|---|---|---|
| O.O=C(/C=C/Br)CN=S | 186 ± 3 | -27 ± 9 |
| OC1(/C=C/Br)CN(S)O1 | 215 ± 3 | 53 ± 3 |
| O=[N+](S)C/C([O-])=C\CBr | 222 ± 9 | 151 ± 9 |
| OC(/C=C/Br)=C/N(O)S | 276 ± 3 | 41 ± 3 |

---

Reactions of Cc1c[nH]sc1=O.N#CC1C[SiH2]1

| product | barrier (kJ/mol) | reaction energy (kJ/mol) |
|---|---|---|
| C/C(C=N)=C(/S)O[Si@@H]1C[C@H]1C#N | 26 ± 4 | -89 ± 4 |
| C[C@@]12[SiH2]CC=C=N[C@@H]1NSC2=O | 130 ± 4 | -25 ± 4 |
| C=C1C(=O)SN[C@@H]1C(=N)[C@H]1C[SiH2]1 | 174 ± 4 | 21 ± 4 |
| C[C@@H]1C(=O)SN[C@H]1N=C=C1C[SiH2]1 | 200 ± 4 | 81 ± 4 |